Isomers by computed energy, kJ/mol (gas phase, electronic energies; best shapes found; ±3 kJ/mol)

| isomer | energy |
|---|---|
| CC(C)C(N)(F)OC=O | 0 |
| CC(C)C1(F)NOCO1 | 204 |
| CC(C)=C(F)OCON | 297 |